Computed reactions, easiest found (gas phase, electronic energies; products apart)

Reactant: C=C=CC(C)(C)POC
Product: C=CC1P(OC)C1(C)C
Barrier: 37 ± 2 kcal/mol
Reaction energy: -17 ± 1 kcal/mol

Reactant: C=C=CC(C)(C)POC
Product: C#CC.C=C(C)POC
Barrier: 58 ± 1 kcal/mol
Reaction energy: 24 ± 1 kcal/mol

Reactant: C=C=CC(C)(C)POC
Product: C=C[C@H]1C[C@@]1(C)POC
Barrier: 61 ± 2 kcal/mol
Reaction energy: -5 ± 1 kcal/mol

Reactant: C=C=CC(C)(C)POC
Product: C#CC(C)(C)P(C)OC
Barrier: 84 ± 1 kcal/mol
Reaction energy: -6 ± 1 kcal/mol